Calculated reactions, lowest barriers found (gas phase, electronic energies; reactants and products apart; ±0.6 kcal/mol)

**C=C1CC1(C)OC#CCl**
* CC1=C(CC(Cl)=C=O)C1, barrier 24 kcal/mol; ΔE -31 kcal/mol
* C=C1C=C1C.O=C=CCl, barrier 37 kcal/mol; ΔE -2 kcal/mol
* C=C1CC1=C.O=C=CCl, barrier 38 kcal/mol; ΔE -6 kcal/mol
* C=C(C)C(=C)C(Cl)=C=O, barrier 47 kcal/mol; ΔE -64 kcal/mol

**O=C1NCOO1.O=CC1=C(Br)C1**
* OC(OC1=NCOO1)C1=C(Br)C1, barrier 17 kcal/mol; ΔE 2 kcal/mol
* O=C[C@@H]1C[C@@]1(Br)OC1=NCOO1, barrier 23 kcal/mol; ΔE -24 kcal/mol
* O=C[C@@]1(OC2=NCOO2)C[C@H]1Br, barrier 27 kcal/mol; ΔE -22 kcal/mol

**O=C=C(CBr)OC=O**
* C=C1OC(Br)OC1=O, barrier 27 kcal/mol; ΔE -16 kcal/mol
* C=C(OC=O)C(=O)Br, barrier 33 kcal/mol; ΔE -14 kcal/mol
* O=C=C=CBr.O=CO, barrier 61 kcal/mol; ΔE 20 kcal/mol
* O=C=C(O)CBr.[C-]#[O+], barrier 66 kcal/mol; ΔE 10 kcal/mol
* O=C1OCO/C1=C/Br, barrier 71 kcal/mol; ΔE -9 kcal/mol
* O=C1OCO/C1=C\Br, barrier 72 kcal/mol; ΔE -13 kcal/mol

**C=CC(C)(Cl)C(C)=C(C)C**
* C=C/C(C)=C(/C)C(C)(C)Cl, barrier 38 kcal/mol; ΔE -2 kcal/mol
* C[C@@H]1C(C)(C)C=C[C@]1(C)Cl, barrier 97 kcal/mol; ΔE -26 kcal/mol